Easiest computed reactions found for N#CCO, by partner (gas phase, electronic energies; relative to separate molecules; products apart, ions in contact; machine-learned potential)

| partner | products | barrier (kcal/mol) | reaction energy (kcal/mol) |
|---|---|---|---|
| methyl vinyl ether | COC(C)N=C=CO | 43.2 ± 0.6 | 6.9 ± 0.6 |
| trimethylamine | C=O.C[NH+](C)C.[C-]#N | 23.9 ± 0.6 | 18.4 ± 0.6 |
| hydrogen cyanide | N=CN=C=CO | 46.4 ± 0.4 | 21.2 ± 0.4 |
| 1-methoxybutadiene | COC1C=CCC(CO)=N1 | 26.4 ± 0.7 | -27.9 ± 0.7 |
| trimethylphosphine | C[PH](C)(C)OCC#N | 23.7 ± 0.6 | 6.6 ± 0.6 |
| hydrogen bromide | N=C(Br)CO | 26.7 ± 0.4 | -10.1 ± 0.4 |
| acetic acid | CC(=O)OC(=N)CO | 19.0 ± 0.6 | -6.7 ± 0.6 |
| silane | N#CCO[SiH3].[H][H] | 41.5 ± 0.4 | -15.4 ± 0.3 |
| vinyl alcohol | N=C(CO)CC=O | 22.7 ± 0.5 | -18.9 ± 0.5 |
| methanethiol | CSC(=N)CO | 46.5 ± 0.4 | -14.1 ± 0.4 |
| methylenetrimethylphosphorane | CP(C)(C)(C)OCC#N | -10.2 ± 0.6 | -23.6 ± 0.7 |